Calculated start, saddle point and product (gas phase, electronic energies; ±0.02 eV)

C=C1CNNSC1 → C=C(C)CNN=S

Start (Å)
C -0.1 -0.5 -1.9
C 0.3 -0.3 -0.6
C -0.4 -1.0 0.5
N -0.4 -0.0 1.7
N -0.8 1.3 1.3
S 0.6 2.1 0.7
C 1.4 0.7 -0.2
H 0.5 0.0 -2.7
H -0.9 -1.1 -2.2
H -1.4 -1.3 0.2
H 0.1 -1.9 0.8
H -1.1 -0.4 2.4
H -1.5 1.2 0.5
H 1.9 1.1 -1.1
H 2.1 0.2 0.4

Saddle point (Å), 1.48 eV above the start
C -0.7 0.1 -1.3
C 0.4 -0.4 -0.6
C 0.0 -1.1 0.7
N -0.8 -0.1 1.5
N -0.8 1.2 1.0
S 0.8 1.8 0.9
C 1.6 0.4 -0.4
H -0.4 0.7 -2.2
H -1.5 -0.5 -1.5
H -0.6 -2.0 0.5
H 0.9 -1.4 1.3
H -1.8 -0.4 1.4
H -1.0 0.9 -0.4
H 1.9 1.0 -1.3
H 2.4 0.0 0.1

Product (Å), 0.08 eV from the start
C -0.8 -0.1 -1.5
C 0.4 -0.2 -0.6
C 0.1 -0.6 0.8
N -0.9 0.2 1.5
N -0.7 1.4 2.0
S 0.8 2.0 2.1
C 1.6 -0.0 -1.0
H -0.4 0.2 -2.5
H -1.3 -1.0 -1.6
H -0.4 -1.6 0.8
H 1.0 -0.6 1.5
H -1.9 -0.0 1.5
H -1.5 0.7 -1.2
H 1.9 0.2 -2.0
H 2.5 -0.1 -0.2

Changing bonds at start, saddle and product (Å; atoms numbered as listed): N5–H13 1.02, 1.42, 3.38; S6–C7 1.84, 2.01, 3.72; C1–H13 3.28, 1.29, 1.09